Calculated reactions (gas phase, no zero-point energy; relative to separate molecules; closed-shell steps only)

reaction, barrier (kJ/mol)
C#CC1=COC(CO)C1>>C#C/C(C=O)=C/CCO  278 ± 2
C#CC1=COC(CO)C1>>C#CC(C=O)C/C=C/O  281 ± 2
C#CC1=COC(CO)C1>>C#C[C@@]12CO[C@@H](CO1)C2  308 ± 8
C#CC1=COC(CO)C1>>C#CC1=COC(=C)C1.O  326 ± 2
CC(C)(C)CP>>C=P.CC(C)C  351 ± 2
CC(C)(C)CP>>CC1(C)CPC1.[H][H]  453 ± 2
CC(C)(C)CP>>CC(C)CCP  539 ± 9
C#CCPC(N)=O>>C#CC/P=C(\N)O  187 ± 2
C#CCPC(N)=O>>C#CCPC(=N)O  193 ± 2
C#CCPC(N)=O>>C=C1CP1C(N)=O  240 ± 9
C#CCPC(N)=O>>C#CCP.N=C=O  246 ± 2
C#CCPC(N)=O>>C=C1CP1.N=C=O  264 ± 2
C#CCPC(N)=O>>O=C1NCC2CP12  350 ± 9
NC(N)OC#CCS>>NC=[NH2+].[O-]C#CCS  22 ± 2
NC(N)OC#CCS>>N=CN.O=C=CCS  237 ± 2
NC(N)OC#CCS>>N=CN.OC#CCS  237 ± 2
NC(N)OC#CCS>>NC(N)O/C=C1\CS1  259 ± 9
O=C=C=C1CNCO1>>C=NCC(O)=C=C=O  144 ± 2
O=C=C=C1CNCO1>>C=N.O=C=C1CC1=O  229 ± 2
O=C=C=C1CNCO1>>O=CC#CCNC=O  321 ± 3
O=C=C=C1CNCO1>>O=C=C=CCNC=O  344 ± 2
O=C=C=C1CNCO1>>O=C=CC12CN1CO2  376 ± 2
C=C1OCN1C#CSC>>C=C=O.C=NC#CSC  152 ± 3
C=C1OCN1C#CSC>>CSC1=[C-][N+]2=C(C1)OC2  180 ± 3
C=C1OCN1C#CSC>>C#COCN=C=CSC  267 ± 3
C=C1OCN1C#CSC>>C=CN(C#CSC)C=O  445 ± 3
OB(O)CP>>C=P.OBO  264 ± 1
OB(O)CP>>CP.O=BO  280 ± 2
OB(O)CP>>O[B-]1([OH2+])CP1  286 ± 1
OB(O)CP>>OB1CO1.P  432 ± 2
PCCl>>C=P.Cl  240 ± 1
PCCl>>CPCl  254 ± 1
PCCl>>P=CCl.[H][H]  423 ± 1
C=C(CC)[Si](C)(C)CC>>C=C.CCC(C)=[Si](C)C  264 ± 3
C=C(CC)[Si](C)(C)CC>>CC[C@@]1(C)C[Si@]1(C)CC  335 ± 9
C=C(CC)[Si](C)(C)CC>>C=CCC.CC=[Si](C)C  384 ± 3
C=C(CC)[Si](C)(C)CC>>C.C=C(CC)[Si](=C)CC  396 ± 3
C=C(CC)[Si](C)(C)CC>>C=C(CC)[Si](=C)C.CC  397 ± 3
C=C(CC)[Si](C)(C)CC>>CCC1CCC[Si]1(C)C  426 ± 3
C=CC1NN1.O=CC(=O)O>>CC(OC(=O)C=O)C1NN1  134 ± 3
C=CC1NN1.O=CC(=O)O>>O=CC(=O)OCCC1NN1  149 ± 3
C=CC1NN1.O=CC(=O)O>>O=C(O)C(O)CC=C1NN1  150 ± 3
C=CC1NN1.O=CC(=O)O>>O=CC(O)(O)CC=C1NN1  204 ± 3
N/C(CCl)=C(N)/N=C/F>>C=C(N)/C(N)=N\C(F)Cl  103 ± 3
N/C(CCl)=C(N)/N=C/F>>NC(=C\Cl)/C(N)=N\CF  149 ± 3
CSPCOC(C)=O>>CSCPOC(C)=O  216 ± 2
CSPCOC(C)=O>>C=PSC.CC(=O)O  234 ± 2
CSPCOC(C)=O>>CSP1COC1(C)O  260 ± 3
CSPCOC(C)=O>>C=C(O)OCPSC  320 ± 2
CSPCOC(C)=O>>C=C=O.CSPCO  331 ± 2